Isomers, calculated energies in kcal/mol (electronic energies, gas phase; best shapes found; ±0.5 kcal/mol)

| isomer | energy |
|---|---|
| C=C(C)C1=CC[C@@H](C)[C@H](C=O)C1 | 0.0 |
| C=CC1=CO[C@@H](C)[C@@H](C(=C)C)C1 | 14.3 |
| C=CC1=C(C)COCC(C=C)C1 | 28.8 |
| C=C[C@H](C=O)C[C@@H](C=C)C(=C)C | 29.9 |

---

| isomer | energy |
|---|---|
| O=NOC1CCCO1 | 0.0 |
| O=CCCCON=O | 4.7 |
| C=CCC(O)ON=O | 9.8 |